Computed barriers and reaction energies (gas phase, no zero-point energy; products apart; closed-shell steps only)

C[C@@H]1O[C@@H:1]([Cl:2])[CH2:3]C=C1N=O>>CC1O[CH:1]=[CH:3]C=C1N=O.[ClH:2]
broken C1–Cl2, C3–H4; formed Cl2–H4
barrier 41.9 ± 0.7 kcal/mol, reaction energy 12.1 ± 0.7 kcal/mol

C[C@H:1]1C(N=[O:6])=[CH:5]C[C@H:3]([Cl:4])[O:2]1>>C[C@@H:1]1C([C@@H:5](C[CH:3]=[O:2])[Cl:4])=N[O:6]1
broken C1–O2, C3–Cl4; formed C1–O6, Cl4–C5
barrier 51.3 ± 0.7 kcal/mol, reaction energy 2.8 ± 0.7 kcal/mol

C[C@H]1C(N=O)=C[CH2:2][C@H](Cl)[O:1]1>>C[C@H]1/C(=N\[O-])C=[CH:2][C@H](Cl)[OH+:1]1
broken C2–H3; formed O1–H3
barrier 69.8 ± 0.7 kcal/mol, reaction energy 55.0 ± 0.7 kcal/mol

C[C@H:1]1C(N=O)=[CH:4]C[C@H:3](Cl)[O:2]1>>C/[CH:1]=C(\N=O)[CH2:4]C[C:3](Cl)=[O:2]
broken C1–O2, C3–H5; formed C4–H5
barrier 74.2 ± 2.1 kcal/mol, reaction energy -5.4 ± 0.7 kcal/mol

C/C=[C:1](/[NH2:2])[O:3][PH2:4]>>CC=[C:1]=[O:3].[NH2:2][PH2:4]
broken C1–N2, O3–P4; formed N2–P4
barrier 34.4 ± 0.4 kcal/mol, reaction energy 17.5 ± 0.4 kcal/mol

C/[CH:1]=C(/N)O[PH2:2]>>C[CH2:1]C(=[NH2+])O[PH-:2]
broken P2–H3; formed C1–H3
barrier 36.6 ± 0.5 kcal/mol, reaction energy 15.3 ± 0.5 kcal/mol

C/[CH:1]=C(/N)[O:2][PH2:3]>>C[CH:1](C(N)=[O:2])[PH2:3]
broken O2–P3; formed C1–P3
barrier 38.0 ± 0.4 kcal/mol, reaction energy -21.2 ± 0.4 kcal/mol

C/C=[C:1](/[NH2:2])[O:3]P>>CC=[C:1]=[NH:2].P[OH:3]
broken C1–O3, N2–H4; formed O3–H4
barrier 59.5 ± 0.4 kcal/mol, reaction energy 23.9 ± 0.4 kcal/mol

C/[CH:1]=C(\OP)[NH2:2]>>C[CH2:1]C(OP)=[NH:2]
broken N2–H3; formed C1–H3
barrier 61.2 ± 0.4 kcal/mol, reaction energy -11.6 ± 0.4 kcal/mol

C=[C:1]=C=[N:2][C:3](O)(OCC)[NH2:4]>>C=[CH:1]C#[N:2].CCO[C:3](O)=[NH:4]
broken N2–C3, N4–H5; formed C1–H5
barrier 20.5 ± 0.7 kcal/mol, reaction energy -32.2 ± 0.7 kcal/mol

C=C=C=N[C:1](N)([OH:2])[O:3]CC>>C=C=C=N[C:1](N)=[O:2].CC[OH:3]
broken C1–O3, O2–H4; formed O3–H4
barrier 36.2 ± 0.7 kcal/mol, reaction energy -2.0 ± 0.7 kcal/mol

C=C=[C:1]=N[C:2](N)(O)[O:3][CH2:4]C>>C=C=[CH:1]/N=[C:2](\N)O.C[CH:4]=[O:3]
broken C2–O3, C4–H5; formed C1–H5
barrier 36.4 ± 0.7 kcal/mol, reaction energy -10.0 ± 0.7 kcal/mol

C=C=C=N[C:1](O)([NH2:2])[O:3]CC>>C=C=C=N[C:1](O)=[NH:2].CC[OH:3]
broken C1–O3, N2–H4; formed O3–H4
barrier 54.1 ± 0.7 kcal/mol, reaction energy 12.3 ± 0.7 kcal/mol

N[C@H]1CO[SiH2][C@@:1]1([OH:2])[F:3]>>NC1CO[SiH2][C:1]1=[O:2].[FH:3]
broken C1–F3, O2–H4; formed F3–H4
barrier 44.7 ± 0.6 kcal/mol, reaction energy 11.8 ± 0.6 kcal/mol

N[C@H]1CO[SiH2:1][C@@:2]1(O)[F:3]>>NC1CO[SiH:1]=[C:2]1O.[FH:3]
broken Si1–H4, C2–F3; formed F3–H4
barrier 66.7 ± 0.6 kcal/mol, reaction energy 44.1 ± 0.6 kcal/mol

O[C@@]1(F)[SiH2]O[CH2:2][C@@H]1[NH2:1]>>O[C@@]1(F)[SiH2]O[CH-:2][C@@H]1[NH3+:1]
broken C2–H3; formed N1–H3
barrier 76.5 ± 0.6 kcal/mol, reaction energy 76.0 ± 0.6 kcal/mol

C[C:1]1(Br)N[S:2]1>>C/[C:1](Br)=[NH+]\[S-:2]
broken C1–S2
barrier 24.9 ± 0.3 kcal/mol, reaction energy -3.2 ± 0.3 kcal/mol

C[C:1]1([Br:2])S[NH:3]1>>C[C:1]1=[N:3]S1.[BrH:2]
broken C1–Br2, N3–H4; formed Br2–H4
barrier 39.0 ± 0.4 kcal/mol, reaction energy 18.1 ± 0.4 kcal/mol

C[C:1]1([Br:2])[NH:3][S:4]1>>C[C:1](=[NH:3])[S:4][Br:2]
broken C1–Br2, N3–S4; formed Br2–S4
barrier 50.4 ± 0.4 kcal/mol, reaction energy -22.8 ± 0.3 kcal/mol

C[C:1]1(Br)[NH:2][S:3]1>>C/[C:1](Br)=[N:2]/[SH:3]
broken C1–S3, N2–H4; formed S3–H4
barrier 55.2 ± 2.0 kcal/mol, reaction energy -13.7 ± 0.3 kcal/mol

C/[CH:4]=C(\CCSCO)[O:3][N:2]=[CH2:1]>>C[CH2:4]C(CCSCO)=[O:3].[CH:1]#[N:2]
broken C1–H5, N2–O3; formed C4–H5
barrier 25.9 ± 0.8 kcal/mol, reaction energy -39.3 ± 0.8 kcal/mol

C[BH-]1C(C)C[NH+:1]1[CH2:2][OH:3]>>C[BH-]1C(C)C[N+:1]1=[CH2:2].[OH2:3]
broken N1–H4, C2–O3; formed O3–H4
barrier 61.2 ± 0.6 kcal/mol, reaction energy 15.1 ± 0.6 kcal/mol

C[BH-:1]1[CH:2](C)[CH2:3][NH+:4]1[CH2:5]O>>C[BH:1][NH:4]/[CH:3]=[CH:2]\C.O[CH3:5]
broken B1–C2, C3–H6, N4–C5; formed C5–H6
barrier 81.1 ± 2.1 kcal/mol, reaction energy -4.4 ± 0.6 kcal/mol

N#[C:1][SiH2:2]/[C:3](=C\N)[OH:4]>>N#[C:1]/[C:3](=C\N)[SiH2:2][OH:4]
broken C1–Si2, C3–O4; formed C1–C3, Si2–O4
barrier 48.6 ± 0.5 kcal/mol, reaction energy -41.7 ± 0.5 kcal/mol

N#C[SiH2]/C([OH:1])=[CH:2]\N>>N#C[SiH2]C(=[O:1])[CH2:2]N
broken O1–H3; formed C2–H3
barrier 63.9 ± 0.5 kcal/mol, reaction energy -2.7 ± 0.5 kcal/mol

N#C[SiH2]/[C:1]([OH:2])=[CH:3]\N>>N#C[SiH2][C:1]#[C:3]N.[OH2:2]
broken C1–O2, C3–H4; formed O2–H4
barrier 68.9 ± 0.5 kcal/mol, reaction energy 16.8 ± 0.5 kcal/mol

O/[C:3](=C/[NH2:4])[SiH2][C:2]#[N:1]>>O[C:3]1(C=[NH:4])[SiH2][C:2]1=[NH:1]
broken N4–H5; formed N1–H5, C2–C3
barrier 70.9 ± 0.5 kcal/mol, reaction energy 56.1 ± 0.5 kcal/mol